Computed reactions, easiest found (gas phase, no zero-point energy; products apart; ±0.5 kcal/mol)

Reactions of CN[C@@]1(O)N[C@H]1Cl

| product | barrier (kcal/mol) | reaction energy (kcal/mol) |
|---|---|---|
| C/N=C(\O)C=N.Cl | 15.9 | -7.5 |
| CNC(O)(Cl)C=N | 20.9 | -16.2 |
| C[NH2+][C@@]1([O-])N[C@H]1Cl | 38.1 | 18.1 |
| CNC1=NC1Cl.O | 56.3 | 13.5 |